Calculated reaction energies (gas phase, electronic energies; products apart; closed-shell steps only)

# C=N/C(C)=C(\C)C(F)=S
→ C=NC1(C)SC(F)=C1C: energy change +32 ± 3 kJ/mol
→ C=NC(=C)/C(C)=C(/F)S: energy change +44 ± 3 kJ/mol
→ C=C(C(F)=S)/C(C)=N\C: energy change +12 ± 3 kJ/mol
→ CC1=NCC1(C)C(F)=S: energy change +6 ± 3 kJ/mol
→ CC1=NCSC(F)=C1C: energy change -68 ± 3 kJ/mol


# NC/C=C(/O)CC(=O)Br
→ [NH3+]C/C=C(O)\C=C(/[O-])Br: energy change +85 ± 3 kJ/mol
→ N/C=C/C(O)(Br)CC=O: energy change +12 ± 3 kJ/mol
→ C=C(O)Br.NCC=C=O: energy change +151 ± 3 kJ/mol
→ NC[C@H]1C(=O)C[C@@]1(O)Br: energy change +24 ± 3 kJ/mol
→ N/C=C/[C@]1(O)C[C@@]1(O)Br: energy change +100 ± 3 kJ/mol
→ NCCC(=O)CC(=O)Br: energy change -48 ± 3 kJ/mol


# C#COC(=O)C(C)F
→ C=C=O.CC(F)=C=O: energy change +43 ± 2 kJ/mol
→ C#COC(=O)C=C.F: energy change +44 ± 2 kJ/mol


# C[C@H]1[C@H]2CSN1O2
→ C[C@@H]1N=[S+]C[C@H]1[O-]: energy change +20 ± 9 kJ/mol
→ C=CC1C[SH]=NO1: energy change +123 ± 2 kJ/mol
→ CC1C=CSN1O: energy change -62 ± 2 kJ/mol


# CCC(=O)C(C)(CO)CS
→ C=S.CC/C(O)=C(/C)CO: energy change +171 ± 3 kJ/mol
→ CC[C@]1(O)OC[C@]1(C)CS: energy change +61 ± 3 kJ/mol
→ C=S.CCC(=O)C(C)CO: energy change +118 ± 3 kJ/mol
→ CC.CC1(CS)COC1=O: energy change +51 ± 3 kJ/mol
→ CCC(=O)C(C)(C=S)CO.[H][H]: energy change +157 ± 3 kJ/mol
→ C=O.CCC(=O)C(C)CS: energy change +87 ± 3 kJ/mol
→ CCC(=O)C(C)(O)CCS: energy change -5 ± 3 kJ/mol


# C/C=C\OC(N)=O
→ C/C=C\O.N=C=O: energy change +89 ± 2 kJ/mol
→ C=CC=O.NC=O: energy change +103 ± 2 kJ/mol
→ CC1COC(=N)O1: energy change +45 ± 2 kJ/mol